Loss of ethane, calculated reaction energy and barrier (gas phase, electronic energies; products apart; closed-shell steps only; machine-learned potential)

reaction energy, barrier in kcal/mol
CC[C@@H](O)C[C@H](C)O → CC.CC(O)CC=O: 14 ± 1, 88 ± 1
CCOCN(C)CN → CC.CN(C=O)CN: -14 ± 1, 96 ± 1
CCC(C)(Cl)/C(C)=C(\C)F → C=C(F)/C(C)=C(/C)Cl.CC: 24 ± 1, 78 ± 2
CCC1=CC1(CC)PC → CC.CCC1=CC/1=P\C: 17 ± 1, 95 ± 1
CCCC(O)(CC)CO → CC.CCCC(=O)CO: 8 ± 1, 87 ± 1
CCC(=O)CS → CC.O=C1CS1: 27 ± 1, 70 ± 1
CCP(C)[C@@H](C)O[C@@H](C)C=O → C=P[C@@H](C)O[C@@H](C)C=O.CC: 29 ± 1, 97 ± 1
C=C(S[C@@H](C)OC)[C@H](N)CC → C=C(C=N)SC(C)OC.CC: 17 ± 1, 105 ± 1
C=COC(S)CC → C=COC=S.CC: 14 ± 1, 82 ± 1
CCOCC(N)(C=N)CC → CC.CCOCC(=N)C=N: 14 ± 1, 102 ± 1
CCC/C(O)=N\O → C=C(O)N=O.CC: 37 ± 1, 82 ± 1
CCC(O)(F)CCCl → CC.O=C(F)CCCl: 8 ± 1, 87 ± 1